Lowest calculated barriers found (gas phase, no zero-point energy; products apart; closed-shell steps only; ±0.03 eV)

reaction, reaction energy, barrier (eV)
C=C1CC=C(CON)O1 >> C=C1CC=C(C=O)O1.N  -1.41  2.84
C=C1CC=C(CON)O1 >> C=C1CC1C(=O)CON  0.87  3.15
C=C1CC=C(CON)O1 >> C=c1ccc(=C)o1.NO  0.21  3.43
C=C1CC=C(CON)O1 >> C=C/C=C\C(=O)CON  0.06  3.54